Computed reactions, easiest found (electronic energies, gas phase; reactants and products apart; closed-shell steps only)

reaction, barrier, reaction energy (kcal/mol)
C=C1C=C(S)O1.SC1C=COC1>>C=C1OC(=S)[C@@H]1[C@H]1COC[C@H]1S  25 ± 1  -40 ± 1
C=C1C=C(S)O1.SC1C=COC1>>C=C1C[C@@](S)([C@H]2C=C(S)CO2)O1  34 ± 1  -35 ± 1
C=C1C=C(S)O1.SC1C=COC1>>S[C@@H]1CO[C@@H]2CC3=C[C@@](S)(O3)[C@H]12  36 ± 1  -3 ± 1
C=C1C=C(S)O1.SC1C=COC1>>CC1=C[C@@](S)(S[C@H]2C=COC2)O1  41 ± 1  -27 ± 1
C=C1C=C(S)O1.SC1C=COC1>>C[C@@]1(S[C@@H]2C=COC2)C=C(S)O1  44 ± 2  -25 ± 1
CCCC(CC)CCl>>C=C(CC)CCC.Cl  59 ± 1  17 ± 1